[1,2] hydrogen shift: 12 computed examples (gas phase, electronic energies; closed-shell steps only; machine-learned potential, ±2 kJ/mol)

barrier in kJ/mol
O=CC1=NCOC1=O → O=Cc1[nH+]coc1[O-]: 214
C/N=C\C#CC(C)=O → C=[NH+]C=C=C=C(C)[O-]: 268
C=CNC(=O)C#CNN → C=CNC([O-])=C=CN=[NH2+]: 283
N[C@H]1C(=S)[C@H]2CO[C@@H]12 → [NH2+]=C1[C@@H]2OC[C@@H]2[C@@H]1[S-]: 136
OC1C=CSC=N1 → OC1C=CS[C]N1: 311
C=C1C(=O)C[Si@H]2S[C@@H]12 → C=C1C(=O)C[Si-]2[SH+]C12: 157
CCN1C=NNC1 → CCN1[C]NNC1: 265
O=C1N=CC2=C1N=CC2 → O=C1N[C]C2=C1N=CC2: 322
N#CC1=NCC=CC1=O → N#Cc1[nH+]cccc1[O-]: 190
O=C1N=CC=N1 → O=C1N=C[C]N1: 331
CC1OCCN=C1CO → CC1OCC=[NH+][C-]1CO: 322
CN(/C(O)=C/N)C1CO1 → CN(/C(O)=C/N)C1[CH-][OH+]1: 309